Easiest reactions found, calculated (gas phase, electronic energies; reactants and products apart; closed-shell steps only; from a machine-learned potential)

From C=CC(C)C(=C=N)CC

| product | barrier (kcal/mol) | reaction energy (kcal/mol) | kind |
|---|---|---|---|
| CC[C@]12C(=N)C[C@H]1[C@@H]2C | 34.1 ± 0.6 | -1.3 ± 0.6 |  |
| CCC1(C#N)[C@H](C)[C@H]1C | 45.1 ± 0.7 | -24.4 ± 0.6 |  |
| C/C=C/CNC#CCC | 48.5 ± 0.6 | +17.8 ± 0.6 | [3,3] sigmatropic shift |
| C=CC=C.CCC#CN | 60.6 ± 0.6 | +33.7 ± 0.6 | loss of butadiene |
| C/C=C1\C(=N)CCC1C | 65.8 ± 2.1 | -29.0 ± 0.6 |  |

From CC/C=C(\CBr)C1(CO)CO1

| product | barrier (kcal/mol) | reaction energy (kcal/mol) | kind |
|---|---|---|---|
| Br.C=C(/C=C/C)C1(CO)CO1 | 43.4 ± 0.8 | +17.0 ± 0.8 | loss of hydrogen bromide |
| CCC1COC(CO)=C1CBr | 57.4 ± 0.8 | -23.0 ± 0.8 | [1,3] shift of a group |
| C=O.CCC/C(CBr)=C1/CO1 | 58.2 ± 0.8 | +29.6 ± 0.8 | loss of formaldehyde |
| CC/C=C(CBr)/C(=C\O)CO | 62.3 ± 0.8 | -11.3 ± 0.8 |  |
| CCC/C(CBr)=C(\C=O)CO | 63.7 ± 2.1 | -21.1 ± 0.8 |  |
| CC[C@H]1OC[C@]2(CO2)[C@@H]1CBr | 74.2 ± 0.8 | -8.3 ± 0.8 |  |
| C.C=C/C(=C\Br)C1(CO)CO1 | 82.9 ± 2.1 | +21.0 ± 0.8 | loss of methane |

From O=C(Cl)/C(Cl)=[NH+]\[O-]

| product | barrier (kcal/mol) | reaction energy (kcal/mol) | kind |
|---|---|---|---|
| O=C(Cl)/C(Cl)=N\O | 48.6 ± 0.5 | -10.6 ± 0.5 | [1,2] hydrogen shift |
| O=NC(Cl)C(=O)Cl | 59.9 ± 0.5 | +2.8 ± 0.5 | [1,2] hydrogen shift |
| Cl.O=C(Cl)C#[N+][O-] | 70.0 ± 0.5 | +11.9 ± 0.5 | loss of hydrogen chloride |

From C[C@H]1CS[C@](C)(F)C1

| product | barrier (kcal/mol) | reaction energy (kcal/mol) | kind |
|---|---|---|---|
| C=C1CC(C)CS1.F | 50.5 ± 0.6 | +15.9 ± 0.6 | loss of hydrogen fluoride |
| CC1=CC(C)CS1.F | 55.9 ± 0.6 | +14.1 ± 0.6 | loss of hydrogen fluoride |
| C=C(F)CC(C)CS | 72.8 ± 0.7 | +22.6 ± 0.6 |  |
| C/C(F)=C/C(C)CS | 77.5 ± 2.1 | +20.4 ± 0.6 |  |
| C/C(F)=C\C(C)CS | 78.7 ± 2.1 | +20.7 ± 0.6 |  |
| C[C@H]1CSC[C@H](F)C1 | 100.1 ± 0.6 | +3.3 ± 0.6 |  |

From CC1=C[C@](C)(Cl)CC[C@@H]1C

| product | barrier (kcal/mol) | reaction energy (kcal/mol) | kind |
|---|---|---|---|
| C=C1C=C(C)C(C)CC1.Cl | 38.6 ± 0.7 | +17.8 ± 0.7 | loss of hydrogen chloride |
| CC1=CCC(C)C(C)=C1.Cl | 39.3 ± 0.7 | +17.5 ± 0.7 | loss of hydrogen chloride |
| C/C=C(C)/C=C(\C)Cl.C=C | 74.1 ± 0.8 | +49.7 ± 0.7 | retro-[4+2] cycloaddition |

From CNC(=C=O)C1(C)CNS1

| product | barrier (kcal/mol) | reaction energy (kcal/mol) | kind |
|---|---|---|---|
| C=N.CC1(C#CO)CNS1 | 64.2 ± 0.7 | +43.4 ± 0.7 |  |

From OSC(Br)(CS)OCF

| product | barrier (kcal/mol) | reaction energy (kcal/mol) | kind |
|---|---|---|---|
| Br.OS/C(=C/S)OCF | 37.2 ± 0.6 | +19.5 ± 0.7 | loss of hydrogen bromide |
| Br.OS/C(=C\S)OCF | 40.2 ± 0.6 | +22.2 ± 0.7 | loss of hydrogen bromide |
| O=[SH]C(Br)(CS)OCF | 55.3 ± 0.7 | +17.2 ± 0.6 |  |
| Br.OSC(C=S)OCF | 64.7 ± 0.7 | +26.2 ± 0.6 | loss of hydrogen bromide |
| OSCC(S)(Br)OCF | 73.7 ± 0.7 | +8.0 ± 0.7 |  |
| OCF.OS/C(Br)=C/S | 77.1 ± 0.6 | +19.9 ± 0.6 |  |

From C[BH-]([N+]1=C(N)C(Cl)C1)C(C)(C)Cl

| product | barrier (kcal/mol) | reaction energy (kcal/mol) | kind |
|---|---|---|---|
| CB(/N=C(\N)C(C)Cl)C(C)(C)Cl | 73.5 ± 1.0 | -33.1 ± 0.8 |  |

From C1=CNCCC1.C=C=C(Br)C#N

| product | barrier (kcal/mol) | reaction energy (kcal/mol) | kind |
|---|---|---|---|
| C=C[C@](Br)(C#N)[C@H]1C=NCCC1 | 34.0 ± 0.9 | -39.6 ± 0.8 | addition |
| C=C[C@](Br)(C#N)[C@@H]1C=NCCC1 | 34.8 ± 0.9 | -39.3 ± 0.8 | addition |
| C=C=C(Br)C(=N)C1C=NCCC1 | 36.0 ± 0.8 | -16.3 ± 0.8 | addition |

From BCC(C)C=S.OC(O)CC=S

| product | barrier (kcal/mol) | reaction energy (kcal/mol) | kind |
|---|---|---|---|
| BCC(C)CSS/C=C/C(O)O | 20.4 ± 0.9 | -24.6 ± 0.8 | addition |
| CC(C=S)C[BH2-][OH2+].O/C=C/C=S | 60.0 ± 0.8 | -5.1 ± 0.8 |  |

From C/C=C/N(C)P.NC1C=CC1

| product | barrier (kcal/mol) | reaction energy (kcal/mol) | kind |
|---|---|---|---|
| C[C@H](CN(C)P)[C@@H]1C=C(N)C1 | 33.8 ± 0.8 | -26.0 ± 0.8 | addition |
| C=C[C@H]([C@@H]1CC[C@H]1N)N(C)P | 36.0 ± 0.8 | -22.5 ± 0.8 | addition |
| CC[C@H]([C@@H]1C=C(N)C1)N(C)P | 39.6 ± 0.8 | -26.4 ± 0.8 | addition |
| CC[C@H]([C@@H]1C=C[C@H]1N)N(C)P | 41.8 ± 0.8 | -19.2 ± 0.8 | addition |
| C[C@H](CN(C)P)N[C@H]1C=CC1 | 59.3 ± 0.8 | -11.7 ± 0.8 | addition |

From CC(Br)OC=O

| product | barrier (kcal/mol) | reaction energy (kcal/mol) | kind |
|---|---|---|---|
| CC=O.O=CBr | 40.0 ± 0.4 | +21.5 ± 0.4 | loss of acetaldehyde |
| Br.C=COC=O | 50.2 ± 0.4 | +25.1 ± 0.4 | loss of hydrogen bromide |
| C=CBr.O=CO | 56.9 ± 0.4 | +18.7 ± 0.4 | loss of formic acid |
| O=COCCBr | 73.2 ± 0.4 | +1.7 ± 0.4 |  |